Substituent effects on [R]CC(O)CF, calculated (electronic energies, gas phase; products apart; closed-shell steps only; lowest routes found)

R = 4-methoxyphenyl: COc1ccc(CC(O)CF)cc1 → COc1ccc(C)cc1.O=CCF

barrier, reaction energy (kJ/mol)
R = propargyl, 393 ± 2, +80 ± 2
R = tert-butyl, 374 ± 3, +69 ± 3
R = hydroxymethyl, 400 ± 2, +75 ± 2
R = H, 384 ± 2, +69 ± 1
R = 4-methoxyphenyl, 397 ± 4, +80 ± 4
R = formyl, 391 ± 2, +79 ± 2